Loss of water: 15 computed examples (gas phase, electronic energies; closed-shell steps only; from a machine-learned potential, ±2 kJ/mol)

(barrier; kJ/mol)
- CCC(C)(O)CS → C=C(CC)CS.O: 287
- CC(O)(O)Cc1ccccc1 → CC(=O)Cc1ccccc1.O: 196
- CSC(O)(O)CCF → CS/C(O)=C/CF.O: 290
- COC(=O)C(O)(O)CC1CC1 → COC(=O)/C(O)=C\C1CC1.O: 322
- CSCC(O)(O)c1cccs1 → CSCC(=O)c1cccs1.O: 182
- NC(=O)CC(O)(O)C(=O)O → NC(=O)/C=C(/O)C(=O)O.O: 285
- CC(=O)OCC(O)(O)S → CC(=O)OCC(O)=S.O: 165
- C=CCC(O)(O)CC(=C)C → C=CC/C(O)=C/C(=C)C.O: 286
- CC(=O)OCC(O)(O)Oc1ccccc1 → CC(=O)OCC(=O)Oc1ccccc1.O: 179
- CSC(O)(O)CCF → CSC(=O)CCF.O: 171
- OC(O)(CCCl)C1CO1 → O.O=C(CCCl)C1CO1: 183
- C[Si](C)(C)CC(O)(O)F → C[Si](C)(C)CC(=O)F.O: 186
- C#CCC(O)(O)CC#N → C#CCC(=O)CC#N.O: 192
- O=[N+]([O-])CC(O)O → O.O=CC[N+](=O)[O-]: 205
- OC(O)(CCl)C(F)F → O.O=C(CCl)C(F)F: 198